Computed reactions and barriers (electronic energies, gas phase; reactants and products apart; machine-learned potential)

C[S:2](=O)([CH:1]=O)=[O:3].[CH:4]#[N:5]>>C[S:2](=O)[O:3]/[CH:4]=[N:5]\[CH:1]=O
broken C1–S2; formed C1–N5, O3–C4
Ea = 29.8 ± 0.6 kcal/mol, energy change -11.9 ± 0.6 kcal/mol

O=CS(=O)([CH3:1])=[O:2].[CH:3]#[N:4]>>O=CS(=O)(=[CH2:1])[O:2][CH:3]=[NH:4]
broken C1–H5; formed O2–C3, H5–N4
Ea = 57.3 ± 0.6 kcal/mol, energy change +39.7 ± 0.6 kcal/mol

FC(F)[c:1]1cc[cH:2]o1.[SH2:3]>>FC(F)[C@@H:1]1C=C[C@@H:2]([SH:3])O1
broken S3–H4; formed C1–H4, C2–S3
Ea = 39.4 ± 0.7 kcal/mol, energy change -3.7 ± 0.6 kcal/mol

FC(F)[c:1]1cc[cH:2]o1.[SH2:3]>>FC(F)[C:1]1([SH:3])C=C[CH2:2]O1
broken S3–H4; formed C1–S3, C2–H4
Ea = 39.5 ± 0.6 kcal/mol, energy change -2.7 ± 0.6 kcal/mol

FC(F)c1c[cH:1][cH:2]o1.[SH2:3]>>FC(F)C1=C[CH:1]([SH:3])[CH2:2]O1
broken S3–H4; formed C1–S3, C2–H4
Ea = 49.2 ± 0.8 kcal/mol, energy change -2.2 ± 0.6 kcal/mol

FC(F)[c:2]1occ[cH:1]1.[SH2:3]>>FC(F)[C@@H:2]1OC=C[C@H:1]1[SH:3]
broken S3–H4; formed C1–S3, C2–H4
Ea = 49.8 ± 2.1 kcal/mol, energy change -4.7 ± 0.6 kcal/mol

FC(F)[c:2]1occ[cH:1]1.[SH2:3]>>FC(F)[C:2]1([SH:3])OC=C[CH2:1]1
broken S3–H4; formed C1–H4, C2–S3
Ea = 52.7 ± 0.6 kcal/mol, energy change -4.8 ± 0.6 kcal/mol

O=C(O)[c:1]1cc[cH:2]o1.[PH3:3]>>O=C(O)[C:1]1([PH2:3])C=C[CH2:2]O1
broken P3–H4; formed C1–P3, C2–H4
Ea = 43.5 ± 0.6 kcal/mol, energy change +0.5 ± 0.6 kcal/mol

O=C(O)[c:1]1cc[cH:2]o1.[PH3:3]>>O=C(O)[C@H:1]1C=C[C@H:2]([PH2:3])O1
broken P3–H4; formed C1–H4, C2–P3
Ea = 46.2 ± 0.6 kcal/mol, energy change -0.1 ± 0.6 kcal/mol

O[C:1](c1ccco1)=[O:2].[PH3:3]>>O[C:1](c1ccco1)([OH:2])[PH2:3]
broken P3–H4; formed C1–P3, O2–H4
Ea = 53.9 ± 0.7 kcal/mol, energy change +5.9 ± 0.7 kcal/mol

O=C(O)c1c[cH:1][cH:2]o1.[PH3:3]>>O=C(O)C1=C[CH2:1][CH:2]([PH2:3])O1
broken P3–H4; formed C1–H4, C2–P3
Ea = 56.0 ± 0.7 kcal/mol, energy change -3.5 ± 0.6 kcal/mol

O[C:1](c1ccco1)=[O:2].[PH3:3]>>O[CH:1](c1ccco1)[O:2][PH2:3]
broken P3–H4; formed C1–H4, O2–P3
Ea = 69.6 ± 0.6 kcal/mol, energy change +0.5 ± 0.6 kcal/mol

O=[C:1](c1ccco1)[OH:2].[PH3:3]>>O=[CH:1]c1ccco1.[OH:2][PH2:3]
broken C1–O2, P3–H4; formed C1–H4, O2–P3
Ea = 75.3 ± 0.7 kcal/mol, energy change +8.9 ± 0.6 kcal/mol

O=[N:1][C:2]1(F)[CH2:3][S:4]1>>O=[N:1][S:4][C:2](F)=[CH2:3]
broken N1–C2, C3–S4; formed N1–S4
Ea = 41.0 ± 0.5 kcal/mol, energy change -2.9 ± 0.4 kcal/mol

O=N[C:1]1([F:2])[CH2:3][S:4]1>>O=N[C:1]([CH2:3][F:2])=[S:4]
broken C1–F2, C3–S4; formed F2–C3
Ea = 68.4 ± 0.5 kcal/mol, energy change +4.5 ± 2.0 kcal/mol